[R]c1cncs1: calculated barriers against R (gas phase, no zero-point energy; closed-shell steps only; lowest routes found; machine-learned potential)

R = cyclopropyl: c1ncc(C2CC2)s1 → S=CN=C=CC1CC1

R,barrier / kJ/mol,reaction energy / kJ/mol
dimethylphosphino,379 ± 2,+179 ± 2
silyl,389 ± 2,+175 ± 2
cyclopropyl,390 ± 2,+191 ± 2
4-methoxyphenyl,397 ± 4,+187 ± 4
tert-butyl,401 ± 3,+186 ± 3
4-methylphenyl,402 ± 4,+186 ± 4
methoxymethyl,403 ± 2,+188 ± 2
ethyl,405 ± 2,+189 ± 2
propynyl,406 ± 2,+196 ± 2
cyclobutyl,406 ± 3,+193 ± 3
carbamoyl,413 ± 2,+176 ± 2
vinyl,415 ± 2,+195 ± 2
ethynyl,416 ± 2,+193 ± 2
cyanomethyl,426 ± 2,+189 ± 2
acetyl,433 ± 2,+180 ± 2
carboxy,437 ± 2,+181 ± 2
formyl,439 ± 2,+182 ± 2